Ring opening, calculated barrier and reaction energy (electronic energies, gas phase; closed-shell steps only)

barrier, reaction energy in kcal/mol
CC1=N[C@@H](C)[C@H]1ON | C/C=N\C(C)=C\ON | 33 ± 1 | 0 ± 1
BC1=C(C=S)CC1 | BC(=C)C(=C)C=S | 33 ± 1 | -3 ± 1
CC1C=C=NC=C1 | C#C/N=C\C=C\C | 30 ± 1 | -7 ± 1
ON1NN1NP | O[N-]N/N=[NH+]/P | 14 ± 2 | -14 ± 1
CC(N)C1=C(Cl)OO1 | CC(N)C(=O)C(=O)Cl | 12 ± 2 | -96 ± 1
O=CNC1(O)CC1=S | C=C([S-])/C(O)=[NH+]/C=O | 8 ± 1 | -16 ± 1
CC1=CON1N | C/C(C=O)=N\N | 3 ± 1 | -59 ± 1
CC1C=C=NC=C1 | C#C/N=C\C=C/C | 31 ± 1 | -5 ± 1
C#CC1(C#N)NO1 | C#C/C(C#N)=[NH+]\[O-] | 37 ± 2 | -16 ± 1
F/N=C1/CONSC1F | F/C=C(/CO[NH+]=S)[N-]F | 51 ± 2 | 46 ± 2
CN[C@@H](F)C1=C[C@@H](O)C1 | C=C(/C=C/O)C(F)NC | 27 ± 1 | -11 ± 1
CC1NC(C#N)(C#N)S1 | CC([S-])[NH+]=C(C#N)C#N | 31 ± 2 | 19 ± 2
CC1NC(C#N)(C#N)S1 | C/C=[NH+]/C([S-])(C#N)C#N | 28 ± 1 | 17 ± 1
CCC1=C(Cl)NCO1 | C=[NH+]/C(Cl)=C(\[O-])CC | 25 ± 1 | 7 ± 1
CC1CNC1=S | C=[NH+]/C([S-])=C\C | 54 ± 2 | 31 ± 1